Computed reactions and their energies (electronic energies, gas phase; reactants and products apart; closed-shell steps only; ±0.5 kcal/mol)

reaction, reaction energy (kcal/mol)
CN1CC(F)(Br)SC1(O)O>>CN(CC(F)(S)Br)C(=O)O  -17
CN1CC(F)(Br)SC1(O)O>>CNCC(F)(Br)SC(=O)O  -2
CN1CC(F)(Br)SC1(O)O>>CN1CC(F)(Br)SC1=O.O  -10
C=C=C=C(Cl)OC>>C=C=C(C)C(=O)Cl  -41
C=C=C=C(Cl)OC>>C=CC#CCl.C=O  11
C=C=C=C(Cl)OC>>C#CC#COC.Cl  28
C=C=C=C(Cl)OC>>C=[O+][C-](Cl)C#CC  33
C/C(F)=C(/F)Br.CN/C=C(\C)S>>CN[C@@H](C(C)=S)[C@@](C)(F)[C@H](F)Br  -33
C/C(F)=C(/F)Br.CN/C=C(\C)S>>C/N=C/[C@@](C)(S)[C@@](C)(F)[C@H](F)Br  -32
CC(=S)NO.N#CC1N=C1F>>C/C(=N\O)S[C@@]1(F)N[C@@H]1C#N  -28
CC(=S)NO.N#CC1N=C1F>>C=C(NO)SC(=N)C1N=C1F  5
CC[Si](C)(F)CN>>C=C.C[SiH](F)CN  35
CC[Si](C)(F)CN>>CC[Si](N)(F)CC  -26
CC[Si](C)(F)CN>>C/C=[Si](/C)F.CN  56
CC[Si](C)(F)CN>>[CH2-][Si](F)(CC)[NH2+]C  36
CC[Si](C)(F)CN>>C.CC/[Si](F)=C/N  55
CC[Si](C)(F)CN>>CC[Si](C)(F)C=N.[H][H]  33
C1CNSC1.CC1(C(=O)Cl)OC=NO1>>CC1OC=NO1.O=C(Cl)N1CCCS1  -9
C1CNSC1.CC1(C(=O)Cl)OC=NO1>>C.Cl[C@@]1(N2CCCS2)O[C@@]12OC=NO2  25
C[C@@H]1C[C@@]1(Cl)C=O>>C=CC/C(Cl)=C\O  6
C[C@@H]1C[C@@]1(Cl)C=O>>C=C(C=O)C(C)Cl  -9
C[C@@H]1C[C@@]1(Cl)C=O>>C=C(C)/C(Cl)=C\O  1
C[C@@H]1C[C@@]1(Cl)C=O>>CC1C=C1C=O.Cl  45
COC1NCCNO1>>C1=NCCNO1.CO  14
COC1NCCNO1>>CO/C=N\CCNO  7
COC1NCCNO1>>COC=O.N=CCN  -28